Computed reactions and barriers (gas phase, electronic energies; reactants and products apart; closed-shell steps only; machine-learned potential, ±0.6 kcal/mol)

reactant: CO/[CH:4]=C/[CH:3](F)[CH2:2][CH3:1]
product: CO[CH2:4]/C=[CH:3]\F.[CH2:1]=[CH2:2]
bonds: broken C1–H5, C2–C3; formed C4–H5
barrier: 67.7 kcal/mol
reaction energy: 35.1 kcal/mol

reactant: CO/[CH:4]=C/[CH:3](F)[CH2:2][CH3:1]
product: CO[CH2:4]/C=[CH:3]/F.[CH2:1]=[CH2:2]
bonds: broken C1–H5, C2–C3; formed C4–H5
barrier: 69.2 kcal/mol
reaction energy: 33.7 kcal/mol

reactant: CC[CH:1]([F:2])/[CH:3]=C/OC
product: CC[CH:1]=[C:3]=COC.[FH:2]
bonds: broken C1–F2, C3–H4; formed F2–H4
barrier: 70.4 kcal/mol
reaction energy: 27.3 kcal/mol

reactant: C(C1=[CH:3]NC1)=[O:2].Cl[CH:1]1OCSS1
product: Cl[C@:1]1([C@H:3]2NC/C2=C/[OH:2])OCSS1
bonds: broken C1–H4; formed C1–C3, H4–O2
barrier: 38.4 kcal/mol
reaction energy: -18.8 kcal/mol

reactant: C(C1=[CH:3]NC1)=[O:2].ClC1O[CH2:1]SS1
product: Cl[C@@H]1O[C@@H:1]([C@H:3]2NC/C2=C/[OH:2])SS1
bonds: broken C1–H4; formed C1–C3, H4–O2
barrier: 42.6 kcal/mol
reaction energy: -17.5 kcal/mol